Computed reactions, easiest found (gas phase, no zero-point energy; products apart; from a machine-learned potential)

Reactions of N=CCN1NSSC1C[SiH3]
→ N=CCN(/C=C/[SiH3])NSS: barrier 38 ± 1 kcal/mol, ΔE = 11 ± 1 kcal/mol
→ N=CCN([NH+]=S)C([S-])C[SiH3]: barrier 44 ± 2 kcal/mol, ΔE = 43 ± 2 kcal/mol
→ C=CN.[SiH3]CC1=NNSS1: barrier 60 ± 1 kcal/mol, ΔE = 10 ± 1 kcal/mol